Ring opening, calculated barrier and reaction energy (electronic energies, gas phase)

(barrier, reaction energy; kJ/mol)
CC1[BH-]2NCC[S+]21>>CC1BNCCS1  18 ± 2  -87 ± 2
NN1COCNS1>>[NH2+]=NCOCN[S-]  164 ± 9  104 ± 2
C=CN1C(=C=S)C1(C)CC>>C=C[N-]/C(C#[S+])=C(/C)CC  135 ± 9  34 ± 3
CC1=NCNC2=CC21C>>CC1=C[C]NCN=C1C  85 ± 3  -74 ± 3